Calculated reaction energies (gas phase, no zero-point energy; products apart; closed-shell steps only; ±4 kJ/mol)

**CC(=O)Oc1cccc(CCl)c1**
1. CC(=O)O.ClCC1=C=C=CC=C1; energy change 312 kJ/mol  (loss of acetic acid)